Calculated reaction path (gas phase, no zero-point energy; machine-learned potential, ±0.7 kcal/mol)

CCC1=CPCC(N)=C1O → CCC1=C(O)C(=N)CPC1 ([1,5] hydrogen shift)

Reactant (Å):
C 0.85 -1.49 -2.71
C 1.26 -0.79 -1.43
C 0.13 -0.20 -0.62
C -1.16 -0.22 -1.03
P -2.54 0.45 -0.07
C -1.80 0.38 1.62
C -0.34 0.71 1.66
N 0.26 1.26 2.84
C 0.51 0.42 0.65
O 1.84 0.67 0.78
H 0.17 -2.32 -2.51
H 1.73 -1.88 -3.22
H 0.35 -0.80 -3.40
H 1.96 0.02 -1.64
H 1.81 -1.48 -0.78
H -1.40 -0.67 -1.98
H -2.27 1.82 -0.30
H -1.98 -0.62 2.03
H -2.36 1.08 2.24
H 0.09 0.67 3.65
H -0.13 2.17 3.06
H 1.93 1.04 1.67

Transition state (Å), 63.2 kcal/mol above it:
C 0.89 -0.79 -2.64
C 1.41 -0.66 -1.22
C 0.35 -0.19 -0.26
C -0.81 -1.02 0.06
P -2.36 -0.12 0.18
C -1.78 1.25 1.51
C -0.39 0.88 1.74
N -0.15 -0.22 2.48
C 0.56 0.85 0.60
O 1.76 1.48 0.68
H 0.06 -1.50 -2.70
H 1.67 -1.14 -3.31
H 0.53 0.17 -3.01
H 2.26 0.02 -1.18
H 1.77 -1.64 -0.87
H -0.86 -2.02 -0.35
H -2.11 0.82 -0.84
H -2.40 1.11 2.39
H -1.95 2.21 1.04
H -0.37 -1.03 1.62
H -0.85 -0.35 3.21
H 1.72 2.11 1.40

Product (Å), at -9.0 kcal/mol:
C 1.38 -0.48 -2.40
C 1.39 -1.08 -0.99
C 0.27 -0.53 -0.15
C -1.07 -1.17 -0.34
P -2.55 -0.19 0.16
C -1.84 0.45 1.75
C -0.50 1.10 1.59
N -0.10 2.13 2.23
C 0.50 0.50 0.69
O 1.73 1.08 0.75
H 0.43 -0.67 -2.91
H 2.18 -0.91 -3.01
H 1.53 0.60 -2.35
H 2.35 -0.86 -0.52
H 1.29 -2.16 -1.06
H -1.21 -1.42 -1.39
H -2.25 0.96 -0.61
H -1.75 -0.42 2.40
H -2.53 1.14 2.22
H -1.13 -2.12 0.20
H -0.82 2.49 2.86
H 1.63 1.79 1.40

Bond lengths, start to saddle to product (Å; atoms in order): N8-H20 1.01, 1.20, 4.83; C4-H20 4.92, 1.63, 1.10